Calculated reactions, lowest barriers found (gas phase, electronic energies; reactants and products apart; closed-shell steps only; machine-learned potential)

{
  "reactant": "COC(N)C(=O)Cl",
  "reactions_kcal_mol": [
    {
      "product": "COC=N.Cl.[C-]#[O+]",
      "barrier": 28.7,
      "reaction_energy": 13.0,
      "error": 0.5
    },
    {
      "product": "COC1NC1=O.Cl",
      "barrier": 55.5,
      "reaction_energy": 41.9,
      "error": 0.5,
      "type": "loss of hydrogen chloride"
    },
    {
      "product": "CO[C@@H]1N[C@@]1(O)Cl",
      "barrier": 68.8,
      "reaction_energy": 29.3,
      "error": 0.5
    },
    {
      "product": "CO/C(N)=C(/O)Cl",
      "barrier": 81.3,
      "reaction_energy": 17.9,
      "error": 0.5,
      "type": "[1,3] hydrogen shift"
    }
  ]
}

{
  "reactant": "O=C(Cl)[C@@]12C[C@@H]1C2=C=S",
  "reactions_kcal_mol": [
    {
      "product": "C=CC(=C=C=S)C(=O)Cl",
      "barrier": 35.8,
      "reaction_energy": -23.5,
      "error": 2.1
    },
    {
      "product": "O=C=C1CC=C1C(=S)Cl",
      "barrier": 37.9,
      "reaction_energy": -21.0,
      "error": 0.6
    },
    {
      "product": "O=C(Cl)C1=C(C=S)C=C1",
      "barrier": 74.8,
      "reaction_energy": -2.7,
      "error": 2.1
    }
  ]
}

{
  "reactant": "CC1NC[SiH2]N(C)C1=O",
  "reactions_kcal_mol": [
    {
      "product": "C[C@@H]1N[Si@@H](C)N(C)C1=O",
      "barrier": 65.1,
      "reaction_energy": -35.1,
      "error": 0.7
    },
    {
      "product": "CC1=C(O)N(C)[SiH2]CN1",
      "barrier": 73.3,
      "reaction_energy": 26.7,
      "error": 0.7,
      "type": "[1,3] hydrogen shift"
    },
    {
      "product": "C[C@@H]1N2C[SiH2]N(C)[C@@]12O",
      "barrier": 78.2,
      "reaction_energy": 37.1,
      "error": 0.7
    },
    {
      "product": "C=NC(=O)C(C)NC[SiH3]",
      "barrier": 83.6,
      "reaction_energy": 47.2,
      "error": 0.7
    },
    {
      "product": "C/C=N/C[SiH2]N(C)C=O",
      "barrier": 84.0,
      "reaction_energy": 14.8,
      "error": 2.1
    }
  ]
}

{
  "reactant": "CCNC(=O)N1CC1CBr",
  "reactions_kcal_mol": [
    {
      "product": "CCN/C(O)=N/C/C=C/Br",
      "barrier": 42.1,
      "reaction_energy": 7.9,
      "error": 0.7
    },
    {
      "product": "CCN/C(O)=N/C/C=C\\Br",
      "barrier": 43.8,
      "reaction_energy": 6.2,
      "error": 0.7
    },
    {
      "product": "CC/N=C(\\[O-])[NH+]1CC1CBr",
      "barrier": 47.4,
      "reaction_energy": 30.9,
      "error": 0.7,
      "type": "[1,3] hydrogen shift"
    },
    {
      "product": "CC/N=C(/O)N1CC1CBr",
      "barrier": 50.8,
      "reaction_energy": 18.6,
      "error": 0.7,
      "type": "[1,3] hydrogen shift"
    },
    {
      "product": "CCN/C(O)=N/C=C/CBr",
      "barrier": 60.7,
      "reaction_energy": -1.1,
      "error": 2.1
    },
    {
      "product": "C=C(CBr)/N=C(\\O)NCC",
      "barrier": 62.6,
      "reaction_energy": -2.9,
      "error": 2.1
    },
    {
      "product": "CCNC(=O)NC/C=C/Br",
      "barrier": 66.3,
      "reaction_energy": -9.6,
      "error": 0.7
    },
    {
      "product": "C=C.N=C(O)N1CC1CBr",
      "barrier": 66.3,
      "reaction_energy": 39.6,
      "error": 0.7,
      "type": "loss of ethylene"
    },
    {
      "product": "CCNC(=O)NC/C=C\\Br",
      "barrier": 66.5,
      "reaction_energy": -10.1,
      "error": 0.7
    }
  ]
}

{
  "reactant": "NCN=C=C(F)CN",
  "reactions_kcal_mol": [
    {
      "product": "C=N.N#CC(F)CN",
      "barrier": 27.8,
      "reaction_energy": -9.2,
      "error": 0.6
    },
    {
      "product": "C=N.NCNC#CF",
      "barrier": 62.9,
      "reaction_energy": 50.0,
      "error": 0.6
    },
    {
      "product": "F.NC=C=C=NCN",
      "barrier": 77.2,
      "reaction_energy": 7.9,
      "error": 0.6,
      "type": "loss of hydrogen fluoride"
    }
  ]
}

{
  "reactant": "C#COC(C)C.C1N=N[C@@H]2O[C@H]12",
  "reactions_kcal_mol": [
    {
      "product": "C=C(OC(C)C)N1N=C[C@H]2O[C@H]21",
      "barrier": 35.1,
      "reaction_energy": -52.6,
      "error": 0.9,
      "type": "addition"
    },
    {
      "product": "CC(C)O/C=C/N1N=C[C@H]2O[C@H]21",
      "barrier": 37.5,
      "reaction_energy": -47.0,
      "error": 0.9,
      "type": "addition"
    },
    {
      "product": "CC(C)O[C]/C=C1/N=NCC1O",
      "barrier": 64.8,
      "reaction_energy": -25.3,
      "error": 0.8
    },
    {
      "product": "C=C(OC(C)C)N1CC2OC2=N1",
      "barrier": 71.6,
      "reaction_energy": 2.8,
      "error": 0.9,
      "type": "addition"
    }
  ]
}

{
  "reactant": "C[C@@H]1O[Si@H]1C.N=C1OC=C(O)C1=O",
  "reactions_kcal_mol": [
    {
      "product": "C[C@@H]1O[Si@H]1N[C@]1(C)OC=C(O)C1=O",
      "barrier": 48.5,
      "reaction_energy": -33.3,
      "error": 1.0
    }
  ]
}

{
  "reactant": "C=C(C)NOC(C)(ON)SC",
  "reactions_kcal_mol": [
    {
      "product": "CSC(C)(ON)OCC(C)=N",
      "barrier": 40.5,
      "reaction_energy": -35.4,
      "error": 2.1,
      "type": "[1,3] shift of a group"
    },
    {
      "product": "CC(=O)ON.CSCC(C)=N",
      "barrier": 41.2,
      "reaction_energy": -49.2,
      "error": 2.2
    },
    {
      "product": "CSC(C)(ON)ON=C(C)C",
      "barrier": 56.2,
      "reaction_energy": -13.2,
      "error": 0.8,
      "type": "[1,3] hydrogen shift"
    }
  ]
}